Easiest reactions found, calculated (electronic energies, gas phase; products apart; closed-shell steps only; ±3 kJ/mol)

{
  "reactant": "CC(C)(S)CC#CON",
  "reactions_kj_mol": [
    {
      "product": "C=C=CON.CC(C)=S",
      "barrier": 177,
      "reaction_energy": 60
    },
    {
      "product": "C=C(C)S.C=C=CON",
      "barrier": 251,
      "reaction_energy": 78
    },
    {
      "product": "CC#CON.CC(C)=S",
      "barrier": 324,
      "reaction_energy": 83
    }
  ]
}